Computed reactions, easiest found (gas phase, no zero-point energy; reactants and products apart; closed-shell steps only; machine-learned potential)

From C=C=C(Br)C(=C)C(C)ON

| product | barrier (kJ/mol) | reaction energy (kJ/mol) |
|---|---|---|
| C=C1[NH2+]OC(C)C(=C)[C-]1Br | 118 ± 3 | +80 ± 3 |
| C=C1CC(C(C)ON)=C1Br | 155 ± 3 | -33 ± 3 |

From C=N[C@H]1CSC[C@@]1(C)N

| product | barrier (kJ/mol) | reaction energy (kJ/mol) |
|---|---|---|
| C/N=C/CSCC(C)=N | 207 ± 3 | +40 ± 3 |
| C=C(N)CSC/C=N/C | 219 ± 3 | +55 ± 3 |
| C=NC1CSCC1=C.N | 315 ± 3 | +88 ± 3 |

From CN1N=CCC1O

| product | barrier (kJ/mol) | reaction energy (kJ/mol) |
|---|---|---|
| CN/N=C\CC=O | 161 ± 2 | +51 ± 2 |
| C/N=N/CCC=O | 209 ± 2 | +50 ± 2 |
| C[NH+]1[N-]C=CC1O | 228 ± 2 | +122 ± 2 |
| C=C[N-]/[N+](C)=C\O | 231 ± 2 | +139 ± 2 |
| C=CNN(C)C=O | 316 ± 2 | +28 ± 2 |
| C=NC(O)CC=N | 338 ± 2 | +6 ± 2 |

From C=C=CCNC(C)C

| product | barrier (kJ/mol) | reaction energy (kJ/mol) |
|---|---|---|
| C=CC=C.CC(C)=N | 153 ± 2 | -23 ± 2 |
| C#CC.C=NC(C)C | 207 ± 2 | +74 ± 2 |
| C#C[CH-]C[NH2+]C(C)C | 224 ± 2 | +208 ± 2 |
| C=C=C.C=NC(C)C | 314 ± 2 | +80 ± 2 |

From C/C=N/C(=S)C(S)CSC

| product | barrier (kJ/mol) | reaction energy (kJ/mol) |
|---|---|---|
| C/C=[NH+]/C(=S)C([S-])CSC | 110 ± 3 | +86 ± 3 |
| C/C=N/[C@]1(S)S[C@H]1CSC | 132 ± 3 | +26 ± 3 |
| CCN=C=S.CS/C=C\S | 237 ± 3 | +45 ± 3 |
| CSC[C@H]1S[C@H](C)N=C1S | 240 ± 3 | -57 ± 3 |
| C/C=N/C(S)=C(/S)CSC | 271 ± 3 | +18 ± 3 |

From C[C@]1(N)O[C@@H](CBr)O[C@@H]1CO

| product | barrier (kJ/mol) | reaction energy (kJ/mol) |
|---|---|---|
| CC(=N)[C@@H](CO)O[C@@H](O)CBr | 252 ± 3 | +42 ± 3 |
| C=O.C[C@@]1(N)CO[C@H](CBr)O1 | 450 ± 3 | +96 ± 3 |

From O=NC(=C=C(Br)Br)PSCO

| product | barrier (kJ/mol) | reaction energy (kJ/mol) |
|---|---|---|
| OCSPC1=NOC1=C(Br)Br | 123 ± 3 | -61 ± 3 |
| Br.O=N/C(C#CBr)=P\SCO | 203 ± 9 | +73 ± 3 |
| C=O.O=NC(=C=C(Br)Br)PS | 232 ± 3 | +84 ± 3 |

From O=C/C=C\F.O=C1C=NC1

| product | barrier (kJ/mol) | reaction energy (kJ/mol) |
|---|---|---|
| O[C@]12CN1[C@H]2OC=C=CF | 289 ± 3 | +162 ± 3 |
| O=C[C@H]1OC2=CN(C2)[C@H]1F | 291 ± 3 | +246 ± 3 |

From CC1=CCC1C.CCPB1CC1

| product | barrier (kJ/mol) | reaction energy (kJ/mol) |
|---|---|---|
| CCPB(CC)CC1CC=C1C | 78 ± 4 | -164 ± 4 |

From CC[C@H](N)[C@H](CC)SN(O)S

| product | barrier (kJ/mol) | reaction energy (kJ/mol) |
|---|---|---|
| CC[C@H](N)[C@H](CC)SN=S.O | 131 ± 3 | -105 ± 3 |
| CC[C@H](N)[C@H](CC)SN=O.S | 153 ± 9 | -10 ± 3 |
| CCC(N)C(CC)/S(O)=N/S | 158 ± 9 | -65 ± 3 |
| CC[C@H](N)[C@@H](S)CC.O=NS | 190 ± 9 | +6 ± 3 |
| CC/C=C(/N)CC.O[NH+]([S-])S | 198 ± 3 | +135 ± 3 |
| CCC=N.CCCSN(O)S | 420 ± 3 | +79 ± 3 |

From C=C(CC)OC#CN=N

| product | barrier (kJ/mol) | reaction energy (kJ/mol) |
|---|---|---|
| C#CCC.N=NC=C=O | 153 ± 3 | -28 ± 3 |
| C=C=CC.N=NC=C=O | 164 ± 3 | -30 ± 3 |
| C=C(CC)OC(=N)C#N | 243 ± 3 | -316 ± 3 |
| C=C(CC)NN=C=C=O | 302 ± 3 | -136 ± 3 |

From CC1CNS1.FC1=CCNC1

| product | barrier (kJ/mol) | reaction energy (kJ/mol) |
|---|---|---|
| C[C@]1([C@@H]2CNC[C@H]2F)CNS1 | 370 ± 3 | -120 ± 3 |